Reactions found by calculation (gas phase, no zero-point energy; relative to the pair in contact; products in contact; ±0.7 kcal/mol)

C=N[CH2:1]C(N)=O.[N-]=[N+]=[N-:2] → C=N/[CH:1]=C(\N)[O-].[N-]=[N+]=[NH:2] (hydrogen transfer between molecules): broken C1-H3; formed H3-N2; activation energy 24.6 kcal/mol, energy change 23.4 kcal/mol

NC(=O)C[N:2]=[CH2:1].[N+](=[N-:3])=[N-:4] → NC(=O)C[N:2]1[CH2:1][N:4]=N[N-:3]1 ([3+2] cycloaddition): formed C1-N4, N2-N3; activation energy 29.1 kcal/mol, energy change 16.6 kcal/mol

C=NC[C:1](N)=[O:2].[N+](=[N-:3])=[N-:4] → C=NC[C:1]1(N)[O:2][N:4]=N[N-:3]1 ([3+2] cycloaddition): formed C1-N3, O2-N4; activation energy 49.3 kcal/mol, energy change 45.9 kcal/mol

C=NCC(=O)[NH2:1].[N-]=[N+:3]=[N-:2] → C=NCC(=O)[NH:1][NH-:2].N#[N:3] (exchange): broken N1-H4, N2-N3; formed N1-N2, H4-N2; activation energy 68.8 kcal/mol, energy change 14.8 kcal/mol